Loss of acetylene, calculated barrier (gas phase, no zero-point energy; closed-shell steps only; from a machine-learned potential, ±3 kJ/mol)

barrier in kJ/mol
C#CC(C=C)N=C=O>>C#C.C=C=CN=C=O  283
C=CC(N=C=O)OC(F)(F)F>>C#C.O=C/N=C\OC(F)(F)F  354
C=COC=C=NC(=C)O>>C#C.C=C(O)/N=C\C=O  264
C=CN=C=CC(=O)CB[SiH3]>>C#C.N#CCC(=O)CB[SiH3]  239
C=CC(N=C=O)B(O)O>>C#C.O=C/N=C\B(O)O  357
C=CC(N=C=O)C(C)(C)C>>C#C.CC(C)(C)/C=N/C=O  355
C=CC(CF)N=C=O>>C#C.O=C/N=C/CF  354
C=CC(N=C=O)c1cccs1>>C#C.O=C/N=C\c1cccs1  344
C=CC(C=O)N=C=O>>C#C.O=C/C=N/C=O  350
C=CC(C=C)N=C=O>>C#C.C=C/C=N\C=O  345